Addition: 15 computed examples (gas phase, no zero-point energy; relative to separate molecules; machine-learned potential)

(barrier, reaction energy; kJ/mol)
- C=NCC1CN1.O=C(Cl)CF → FC[C@H](Cl)OC/N=C\[C@@H]1CN1: 194 ± 3, -10 ± 3
- C1[C@H]2NS[C@@H]12.FC1=CCN=N1 → FC1=NN([C@]23C[C@H]2NS3)CC1: 216 ± 3, -120 ± 3
- CN1OSC1=O.N=C=CC1C=C1 → CN1OS[C@H]1O[C@@H]1C=C1C=C=N: 180 ± 4, +19 ± 4
- C=C=C=C(Cl)Cl.FCOC[SiH3] → FCOC[SiH2]CC#CC(Cl)Cl: 165 ± 3, -176 ± 3
- C1=C2CSCC12.CP/C(O)=N\O → CP[C@](O)(N=O)[C@@]12CSC[C@@H]1C2: 79 ± 4, -200 ± 4
- N#CC1=C(N)N1.NC1=N[SiH2]1 → N=C1[SiH2]N1C(=N)C1=C(N)N1: 128 ± 3, -49 ± 3
- C1=CC12C[SiH2]2.NCC1C=C1O → NC[C@H]1C=C1O[C@@H]1C[C@@]12C[SiH2]2: 166 ± 3, -183 ± 3
- CC(=N)CO.CCN=C=C=O → CCN=C=C(O)OCC(C)=N: 136 ± 3, -81 ± 3
- NCOC=O.S=C1NCCS1 → NCOC(O)N1CCSC1=S: 169 ± 3, -9 ± 3
- CC(N)CN=O.CC1N=C1C#N → CC(N)C[NH+]([O-])C1(C)N=C1C#N: 177 ± 9, -38 ± 4
- C=C(N)C1NO1.CC(P)=S → CC(=P)S[C@](C)(N)[C@@H]1NO1: 75 ± 3, -78 ± 3
- C=C1CCN=N1.NCCN=S → NCCNSCC1=CCN=N1: 38 ± 9, -158 ± 9
- CSC(C)=N.FC1=C(CS)P1 → C=C(N[C@]1(F)P[C@H]1CS)SC: 122 ± 3, -131 ± 3
- C#CC(S)Cl.O=C(Br)/C=C/S → O=C(Br)[C@H](C=S)/C=C/[C@@H](S)Cl: 108 ± 3, -152 ± 3
- C/C=C(\C)O.C=C=C(C)SC → C=C([C@H](C)C(C)=O)[C@@H](C)SC: 108 ± 3, -185 ± 3